Calculated relative energies of isomers, kcal/mol (gas phase, no zero-point energy; best shapes found; from a machine-learned potential, ±0.6 kcal/mol)

| isomer | energy |
|---|---|
| C=CC(C(=C)C)C(C)=O | 0 |
| C=C/C=C(/C)OC(=C)C | 12 |
| C=C(C)OC1(C)C=CC1 | 28 |

| isomer | energy |
|---|---|
| NC(=O)Cc1cccc(F)c1 | 0 |
| N=C(O)Cc1cccc(F)c1 | 11 |
| O=C1C[C@@H]2C=C(F)C=C[C@H]2N1 | 28 |
| N=C1C[C@@H]2C=C(F)C=C[C@H]2O1 | 44 |

| isomer | energy |
|---|---|
| C[C@@H]1CO[SiH2][C@@H](C)CS1 | 0 |
| C[C@@H]1CO[C@](C)([SiH3])CS1 | 39 |
| C/C([SiH3])=C\SC(C)CO | 45 |
| C=C(C)SCC(C)(O)[SiH3] | 48 |
| C/C=C/OC(C)([SiH3])CS | 59 |

| isomer | energy |
|---|---|
| N#CC(=O)CCON | 0 |
| NO[C@@H]1C[C@@H]1C#[N+][O-] | 65 |
| NOCCC#CN=O | 88 |

| isomer | energy |
|---|---|
| CN1CSCC1(C)CO | 0 |
| CSCN(C)C(C)C=O | 9 |
| CSCN(C)/C(C)=C\O | 11 |

| isomer | energy |
|---|---|
| CCC1C=NN=CC1 | 0 |
| C=C=N/N=C\CCC | 25 |
| C=C/N=N\C=C\CC | 29 |

| isomer | energy |
|---|---|
| O=[N+]([O-])Cc1cccc(B(O)O)c1 | 0 |
| O=NOCc1cccc(B(O)O)c1 | 3 |
| [O-]/[N+](O)=C\c1cccc(B(O)O)c1 | 8 |
| [O-]/[N+](O)=C/c1cccc(B(O)O)c1 | 11 |
| C=[N+]([O-])Oc1cccc(B(O)O)c1 | 26 |
| C=C1C=C(B(O)O)C=CC1ON=O | 32 |

| isomer | energy |
|---|---|
| CC1=CC=CCC1N | 0 |
| CC1=CCC=CC1N | 1 |
| CC1=CCCC1C=N | 2 |
| CC1(C=N)C=CCC1 | 3 |
| C[C@@]12C=CC[C@@H]1[C@@H]2N | 14 |

| isomer | energy |
|---|---|
| CO/C=N/N=C\C(=N)O | 0 |
| COC1N=NC=C(N)O1 | 10 |
| COC1N=NCC(=N)O1 | 12 |
| COC1=NN2CC2(N)O1 | 15 |

| isomer | energy |
|---|---|
| CC(=O)c1cccc(C)c1 | 0 |
| C=C(O)c1cccc(C)c1 | 12 |
| CC(=O)C1=C=C(C)C=CC1 | 76 |